Computed reactions, easiest found (electronic energies, gas phase; reactants and products apart; closed-shell steps only)

Reactions of CC1(C)OC(=O)C2=CSC21
1. CC1(C)C=C(C=S)C(=O)O1; barrier 17.4 ± 0.7 kcal/mol, ΔE -18.9 ± 0.7 kcal/mol  (ring opening)
2. C=C(C)C1SC=C1C(=O)O; barrier 50.8 ± 0.7 kcal/mol, ΔE -5.0 ± 0.7 kcal/mol

Reactions of C1SP2C[SiH]12.C[C@H]1C(=O)[C@H]1Br
1. C[C@H]1C(=O)CP2SC[Si@H]2[C@H]1Br; barrier 28.5 ± 0.8 kcal/mol, ΔE -74.3 ± 0.8 kcal/mol
2. C[C@H]1C(=O)P2C[Si@H](CS2)[C@@H]1Br; barrier 37.4 ± 0.8 kcal/mol, ΔE -84.0 ± 0.8 kcal/mol

Reactions of O[C@H]1[C@H]2CC[C@]1(CN=S)[C@H]2Cl
1. [O-][C@H]1[C@H]2CC[C@]1(C[NH+]=S)[C@H]2Cl; barrier 37.9 ± 2.1 kcal/mol, ΔE 32.4 ± 2.1 kcal/mol  ([1,5] hydrogen shift)
2. O=C[C@H]1CC[C@H](CN=S)[C@H]1Cl; barrier 78.7 ± 2.1 kcal/mol, ΔE -13.8 ± 2.1 kcal/mol
3. O=C[C@]1(CN=S)CCC[C@@H]1Cl; barrier 80.2 ± 2.1 kcal/mol, ΔE -14.3 ± 2.1 kcal/mol

Reactions of CCC(=O)C(CC)CC
1. C/C=C(/O)C(CC)CC; barrier 69.6 ± 0.4 kcal/mol, ΔE 12.1 ± 0.4 kcal/mol  ([1,3] hydrogen shift)
2. C/C=C(\O)C(CC)CC; barrier 72.3 ± 0.4 kcal/mol, ΔE 9.9 ± 0.4 kcal/mol  ([1,3] hydrogen shift)
3. CC=C=O.CCCCC; barrier 85.7 ± 0.4 kcal/mol, ΔE 29.9 ± 0.4 kcal/mol

Reactions of C=C(NOC)C(=O)Br
1. C=O.CC(=N)C(=O)Br; barrier 35.2 ± 0.6 kcal/mol, ΔE -26.4 ± 0.6 kcal/mol  (loss of formaldehyde)
2. CC/C([NH+]=O)=C(\[O-])Br; barrier 53.6 ± 0.6 kcal/mol, ΔE -16.9 ± 0.6 kcal/mol  ([1,4] shift of a group)
3. CO/N=C1\CC1(O)Br; barrier 55.0 ± 0.6 kcal/mol, ΔE 31.8 ± 0.6 kcal/mol
4. CO/N=C(/C)C(=O)Br; barrier 58.7 ± 0.6 kcal/mol, ΔE -9.3 ± 0.6 kcal/mol  ([1,3] hydrogen shift)

Reactions of C=C=C(O)[SiH2]NO
1. C=C=C(O)N[SiH2]O; barrier 39.5 ± 0.5 kcal/mol, ΔE -75.0 ± 0.5 kcal/mol
2. C=C=C(O)[SiH](N)O; barrier 43.4 ± 0.6 kcal/mol, ΔE -87.5 ± 0.5 kcal/mol
3. C=C=C(O)[SiH]=N.O; barrier 67.9 ± 0.5 kcal/mol, ΔE -10.6 ± 0.5 kcal/mol  (loss of water)
4. OC1=CCN(O)[SiH2]1; barrier 100.2 ± 0.6 kcal/mol, ΔE -23.8 ± 0.5 kcal/mol